Calculated relative energies of isomers, kcal/mol (electronic energies, gas phase; best shapes found; machine-learned potential, ±0.7 kcal/mol)

C/C(O)=C1/C(O)O[SiH2]N1S  0.0
CC(=O)/C(=N\S)C(O)O[SiH3]  22.5
C=C(O)/C(=N\S)C(O)O[SiH3]  31.0
C[C@@]1(O)O[C@@H](O[SiH3])/C1=N/S  37.0

C[SiH](C)N(CF)[SiH2]CC=O  0.0
C[SiH](C)C(O)C[SiH2]/N=C/F  24.8
C[SiH](C)C(O)C[SiH2]/N=C\F  25.0
C[SiH](C)C1C[SiH2]N(CF)O1  58.1
C[SiH](C)/C=C/[SiH2]N(O)CF  64.6

CC1=C([C@@H](C)F)[C@@H](C)S1  0.0
C=C[C@]1([C@@H](C)F)S[C@@H]1C  0.8
C=C1S[C@H](C)[C@@H]1[C@@H](C)F  2.9
C=C=C([C@@H](C)F)[C@@H](C)S  17.7

C[C@@]1(O)O[C@H](N)O[C@@H]1SS  0.0
C[C@@]1(O)ONCO[C@@H]1SS  42.4
CC(=O)C(OCNO)SS  49.4
C=C(O)C(OCNO)SS  60.5